Calculated reactions, lowest barriers found (electronic energies, gas phase; products apart, ions in contact; closed-shell steps only)

C#CCOC[O+](C)C(C)=O
  C=C=C.CC#[O+].COC=O   ΔE -7.4 ± 0.4 kcal/mol   activation energy 36.0 ± 0.4 kcal/mol
  C#CCOC[O+](C)C(=C)O   ΔE 18.6 ± 0.4 kcal/mol   activation energy 89.7 ± 0.5 kcal/mol


C=C(NC#N)C(N)ON
  C=C(C=N)NC#N.NO   ΔE 13.4 ± 0.6 kcal/mol   activation energy 51.8 ± 0.6 kcal/mol
  C=C1NC(=N)NC1ON   ΔE -14.8 ± 0.6 kcal/mol   activation energy 64.6 ± 0.6 kcal/mol
  C=C(NC#N)C(N)=O.N   ΔE -49.0 ± 0.6 kcal/mol   activation energy 68.3 ± 0.6 kcal/mol
  C#CC(N)ON.N=C=N   ΔE 43.4 ± 0.6 kcal/mol   activation energy 71.6 ± 0.6 kcal/mol


OP1SNC=C1S
  O/P=C(S)\C=[NH+]/[S-]   ΔE 24.5 ± 0.5 kcal/mol   activation energy 26.9 ± 0.5 kcal/mol
  O.Sc1cnsp1   ΔE 6.9 ± 0.5 kcal/mol   activation energy 54.0 ± 0.5 kcal/mol


C=C(C)[C@@](C)(O)[C@H](N)OC
  CC(C)=C(C)O.COC=N   ΔE 10.0 ± 0.7 kcal/mol   activation energy 53.3 ± 0.7 kcal/mol
  C=C(C)C(C)(O)C=N.CO   ΔE 16.3 ± 0.7 kcal/mol   activation energy 60.8 ± 0.7 kcal/mol
  CO[C@H]1NC(C)(C)[C@@]1(C)O   ΔE 3.7 ± 0.7 kcal/mol   activation energy 78.0 ± 0.7 kcal/mol
  C.C=C(C)C(=O)C(N)OC   ΔE 10.0 ± 0.7 kcal/mol   activation energy 90.7 ± 0.7 kcal/mol
  C=CC.COC(N)C(C)=O   ΔE 15.0 ± 0.7 kcal/mol   activation energy 92.8 ± 0.7 kcal/mol
  C=C(C)C(C)O.COC=N   ΔE 13.7 ± 0.7 kcal/mol   activation energy 97.7 ± 0.7 kcal/mol
  CC1(C)CO[C@@H](N)[C@]1(C)O   ΔE -19.2 ± 0.7 kcal/mol   activation energy 98.9 ± 2.1 kcal/mol